Calculated barriers (gas phase, electronic energies; relative to separate molecules; closed-shell steps only)

From C=CC=C.N#CCC#N
→ C=CC(C)N=C=CC#N: Ea = 34.9 ± 0.6 kcal/mol
→ C=C=CCC(=N)CC#N: Ea = 42.3 ± 0.7 kcal/mol
→ C=C=CC/N=C/CC#N: Ea = 54.4 ± 0.6 kcal/mol
→ C=CC1CN=C1CC#N: Ea = 67.6 ± 2.1 kcal/mol
→ C=CCCC(C#N)C#N: Ea = 69.2 ± 0.7 kcal/mol

From C=CC=C.CC(C)(C)C#N
→ C=C=CC/N=C/C(C)(C)C: Ea = 57.7 ± 0.7 kcal/mol
→ C/C=C\CCC(C)(C)C#N: Ea = 58.9 ± 2.1 kcal/mol
→ CC(C)(C)C1=NC[C@H]2C[C@@H]12: Ea = 77.9 ± 2.1 kcal/mol